[R]CC#[NH+]: computed barriers against R (gas phase, no zero-point energy; closed-shell steps only; lowest routes found; machine-learned potential, ±1.8 kJ/mol)

R = difluoromethyl: [NH+]#CCC(F)F → [NH2+]=C=CC(F)F

| R | barrier (kJ/mol) | reaction energy (kJ/mol) |
|---|---|---|
| ethyl | 365 | 43 |
| trimethylsilyl | 366 | 35 |
| tert-butyl | 366 | 44 |
| isopropyl | 367 | 44 |
| methyl | 368 | 43 |
| methoxymethyl | 373 | 47 |
| silyl | 373 | 36 |
| hydroxymethyl | 373 | 46 |
| dihydroxyboryl | 377 | 45 |
| cyano | 378 | 48 |
| difluoromethyl | 392 | 63 |
| trifluoromethyl | 399 | 62 |